Computed reactions, easiest found (electronic energies, gas phase; reactants and products apart; closed-shell steps only; from a machine-learned potential)

From CC#CC#CC(C)=O

| product | barrier (kcal/mol) | reaction energy (kcal/mol) | kind |
|---|---|---|---|
| CC#C/C=C1/CC1=O | 84.7 ± 2.0 | 22.9 ± 0.3 |  |
| CC#CC1=C(C)C1=O | 110.3 ± 0.4 | 9.6 ± 0.3 |  |

From N#C/C(Br)=C\F.OC1=CC=NC1

| product | barrier (kcal/mol) | reaction energy (kcal/mol) | kind |
|---|---|---|---|
| N#C[C@](Br)(CF)[C@@H]1C=NCC1=O | 33.4 ± 0.8 | -31.6 ± 0.8 | addition |
| O[C@]12CN=C[C@H]1[C@@H](F)C(Br)=C=N2 | 35.9 ± 0.9 | 14.3 ± 0.9 | [4+2] cycloaddition |

From C=CF.CC(C=S)CO

| product | barrier (kcal/mol) | reaction energy (kcal/mol) | kind |
|---|---|---|---|
| C/C(=C\SC(C)F)CO | 27.7 ± 0.6 | -25.8 ± 0.6 | addition |
| C[C@H](C=S)CO[C@H](C)F | 51.7 ± 0.6 | -26.9 ± 0.6 | addition |
| CC(C=S)COCCF | 63.0 ± 0.6 | -14.1 ± 0.6 | addition |
| CC(CO)C(=S)CCF | 94.1 ± 0.7 | -28.2 ± 0.6 | addition |

From CC(C)COC(C)(O)Br

| product | barrier (kcal/mol) | reaction energy (kcal/mol) | kind |
|---|---|---|---|
| Br.CC(=O)OCC(C)C | 11.2 ± 0.7 | -3.5 ± 0.7 | loss of hydrogen bromide |
| CC(=O)Br.CC(C)CO | 45.1 ± 0.6 | 8.4 ± 0.6 |  |
| C=C(Br)OCC(C)C.O | 74.5 ± 0.6 | 24.7 ± 0.6 | loss of water |
| C=C(O)Br.CC(C)CO | 78.1 ± 0.6 | 29.6 ± 0.6 |  |
| C.CC(C)COC(=O)Br | 86.9 ± 0.6 | 1.2 ± 0.6 | loss of methane |

From C#CCF.N=CC(Br)CO

| product | barrier (kcal/mol) | reaction energy (kcal/mol) | kind |
|---|---|---|---|
| C=C(CF)N/C=C(/Br)CO | 37.6 ± 0.7 | -37.0 ± 0.7 | addition |
| C=C(CF)OCC(Br)C=N | 55.2 ± 0.7 | -35.5 ± 0.7 | addition |

From CN[C]C(F)C[B-]#[O+]

| product | barrier (kcal/mol) | reaction energy (kcal/mol) | kind |
|---|---|---|---|
| C/[NH+]=C1/[B-](=O)CC1F | 12.0 ± 0.6 | 11.0 ± 0.6 | ring closure (ring of 4) |

From C/C=C(\OC)C(C)C(=S)Cl

| product | barrier (kcal/mol) | reaction energy (kcal/mol) | kind |
|---|---|---|---|
| C/C=C(\OC)C(C)=C=S.Cl | 45.4 ± 0.7 | 17.2 ± 0.7 | loss of hydrogen chloride |
| C=C[C@]1(OC)[C@H](C)[C@@]1(S)Cl | 47.7 ± 0.8 | 16.7 ± 0.7 |  |
| C/C=C(OC)/C(C)=C(/S)Cl | 59.4 ± 0.7 | 2.9 ± 0.7 | [1,3] hydrogen shift |
| CO[C@H]1C(C)=C(Cl)S[C@H]1C | 62.9 ± 0.7 | -15.5 ± 0.7 |  |
| CC(C)C(=O)C(C)C(=S)Cl | 75.3 ± 0.7 | -24.2 ± 0.7 | [1,3] shift of a group |
| C/C=C/C(C)C(=S)Cl.C=O | 102.7 ± 0.7 | 11.0 ± 0.7 | loss of formaldehyde |

From C=C(C)C1=CCNC2N=C12

| product | barrier (kcal/mol) | reaction energy (kcal/mol) | kind |
|---|---|---|---|
| C=CC(=C=NC=N)C(=C)C | 32.0 ± 0.8 | -11.8 ± 0.7 |  |
| C=C(C)C1=C2N=C2NCC1 | 77.6 ± 0.7 | 11.4 ± 0.8 | [1,5] hydrogen shift |